Lowest calculated barriers found (gas phase, electronic energies; products apart; closed-shell steps only)

C=C1CC=C(O)C1(O)CS
  C=C1CCC(O)=C1O.C=S   ΔE = 24.7 ± 0.7 kcal/mol, barrier 40.4 ± 0.7 kcal/mol
  C=S.CC1=C(O)C(O)=CC1   ΔE = 23.8 ± 0.7 kcal/mol, barrier 42.6 ± 0.7 kcal/mol
  C=C1CC[C@]2(O)O[C@]12CS   ΔE = 6.3 ± 0.7 kcal/mol, barrier 63.6 ± 0.7 kcal/mol
  C=C1CCC(=O)C1(O)CS   ΔE = -7.5 ± 0.7 kcal/mol, barrier 72.1 ± 0.7 kcal/mol  ([1,3] hydrogen shift)
  C=C(CC=C=O)C(O)CS   ΔE = 16.0 ± 0.7 kcal/mol, barrier 91.5 ± 0.7 kcal/mol

---

C[C@]1(C=O)COC[C@@H]1N
  C/C(=C\O)COCC=N   ΔE = 20.6 ± 0.6 kcal/mol, barrier 48.5 ± 0.6 kcal/mol
  C=O.CC1=C(N)COC1   ΔE = 24.0 ± 0.6 kcal/mol, barrier 61.1 ± 0.6 kcal/mol  (loss of formaldehyde)
  CC1(C=O)C=COC1.N   ΔE = 10.7 ± 0.6 kcal/mol, barrier 72.8 ± 0.7 kcal/mol  (loss of ammonia)
  C=C1COCC1N.C=O   ΔE = 31.5 ± 0.6 kcal/mol, barrier 79.0 ± 0.7 kcal/mol  (loss of formaldehyde)
  C=C(N)C(C)(C=O)CO   ΔE = -0.7 ± 0.6 kcal/mol, barrier 86.5 ± 0.7 kcal/mol
  CC(C=O)COCC=N   ΔE = 14.1 ± 0.6 kcal/mol, barrier 94.5 ± 0.6 kcal/mol

---

CBC#CC(=S)CON
  C=C(S)C#CBC.N=O   ΔE = 24.4 ± 0.6 kcal/mol, barrier 36.9 ± 0.7 kcal/mol
  CB1C=C=C(CON)S1   ΔE = 2.4 ± 2.1 kcal/mol, barrier 43.7 ± 0.6 kcal/mol
  CBC#C/C(S)=C/ON   ΔE = -4.5 ± 0.6 kcal/mol, barrier 45.4 ± 0.6 kcal/mol
  CBC#C/C(S)=C\ON   ΔE = -3.2 ± 0.6 kcal/mol, barrier 56.8 ± 0.6 kcal/mol  ([1,3] hydrogen shift)
  CBC=C=C1CONS1   ΔE = -1.3 ± 0.6 kcal/mol, barrier 57.4 ± 0.6 kcal/mol

---

C=CC(=S)C(C)C(C)=O
  C=CC1=C(C)C(C)(O)S1   ΔE = 7.7 ± 0.6 kcal/mol, barrier 59.3 ± 0.7 kcal/mol
  CC1=C(C)C(=S)C(C)O1   ΔE = -17.5 ± 0.6 kcal/mol, barrier 61.7 ± 0.7 kcal/mol
  C=C1OCCC(=S)C1C   ΔE = 4.1 ± 0.6 kcal/mol, barrier 64.7 ± 0.6 kcal/mol
  C=C=C(S)C(C)C(C)=O   ΔE = 16.9 ± 0.6 kcal/mol, barrier 65.0 ± 0.7 kcal/mol  ([1,3] hydrogen shift)
  CC1[C-]2C3CC1(C)O[S+]23   ΔE = 43.4 ± 0.7 kcal/mol, barrier 66.6 ± 0.7 kcal/mol
  C=CC(C)=O.CC=C=S   ΔE = 29.4 ± 0.6 kcal/mol, barrier 67.1 ± 0.7 kcal/mol
  C=CC(=S)C(C)C(=C)O   ΔE = 13.1 ± 0.6 kcal/mol, barrier 71.4 ± 0.7 kcal/mol  ([1,3] hydrogen shift)